[R]c1ccco1 with borane (addition): computed barriers against R (gas phase, no zero-point energy; relative to separate molecules; lowest routes found; machine-learned potential, ±0.6 kcal/mol)

R = trifluoromethyl: B.FC(F)(F)c1ccco1 → BC1C=C(C(F)(F)F)OC1

| R | barrier (kcal/mol) | reaction energy (kcal/mol) |
|---|---|---|
| cyclobutyl | 0.0 | -12.6 |
| isopropyl | 0.2 | -12.5 |
| mercapto | 0.9 | -13.3 |
| H | 1.1 | -11.7 |
| chloro | 1.2 | -13.6 |
| trifluoromethyl | 1.8 | -14.4 |
| carbamoyl | 1.9 | -16.1 |
| fluoromethyl | 2.0 | -17.0 |
| cyano | 2.6 | -13.3 |
| acetamido | 3.0 | -10.1 |
| isopropenyl | 3.0 | -9.7 |